Substituent effects on [R]C1=CC1 with furan ([4+2] cycloaddition), computed (electronic energies, gas phase; relative to separate molecules; lowest routes found)

R = propargyl: C#CCC1=CC1.c1ccoc1 → C#CC[C@]12C[C@H]1[C@H]1C=C[C@@H]2O1

barrier, kJ/mol
FC(F)C1=CC1.c1ccoc1 → FC(F)[C@]12C[C@H]1[C@H]1C=C[C@@H]2O1: 44 ± 3
ClCC1=CC1.c1ccoc1 → ClC[C@]12C[C@H]1[C@H]1C=C[C@@H]2O1: 53 ± 3
C1=CC1.c1ccoc1 → C1=C[C@@H]2O[C@H]1[C@H]1C[C@H]12: 58 ± 1
ClC1=CC1.c1ccoc1 → Cl[C@]12C[C@H]1[C@H]1C=C[C@@H]2O1: 60 ± 3
C#CCC1=CC1.c1ccoc1 → C#CC[C@]12C[C@H]1[C@H]1C=C[C@@H]2O1: 72 ± 2